Computed reactions, easiest found (electronic energies, gas phase; products apart; closed-shell steps only; machine-learned potential)

{
 "reactant": "ONC[C@H]1CC[C@H](Cl)CS1",
 "reactions_kcal_mol": [
  {
   "product": "N=C[C@H]1CC[C@H](Cl)CS1.O",
   "barrier": 61,
   "reaction_energy": -25,
   "error": 1,
   "type": "loss of water"
  },
  {
   "product": "Cl.ONCC1CC=CCS1",
   "barrier": 62,
   "reaction_energy": 21,
   "error": 1,
   "type": "loss of hydrogen chloride"
  },
  {
   "product": "C=N.O[S+]1[CH-]CCC(Cl)C1",
   "barrier": 81,
   "reaction_energy": 32,
   "error": 1
  },
  {
   "product": "ON/C=C/CCC(Cl)CS",
   "barrier": 84,
   "reaction_energy": 21,
   "error": 2
  }
 ]
}

---

{
 "reactant": "C#CN(CC)C(N)=S",
 "reactions_kcal_mol": [
  {
   "product": "C#CN(CC)C(=N)S",
   "barrier": 44,
   "reaction_energy": 15,
   "error": 1,
   "type": "[1,3] hydrogen shift"
  },
  {
   "product": "C=C=NCC.N=C=S",
   "barrier": 49,
   "reaction_energy": 9,
   "error": 1
  },
  {
   "product": "C#C/N=C(\\N)S.C=C",
   "barrier": 54,
   "reaction_energy": 32,
   "error": 1,
   "type": "loss of ethylene"
  },
  {
   "product": "C#CNCC.N=C=S",
   "barrier": 55,
   "reaction_energy": 24,
   "error": 1
  }
 ]
}